Loss of hydrogen fluoride, calculated (gas phase, electronic energies; products apart; closed-shell steps only; ±2 kJ/mol)

reaction energy in kJ/mol
CO[OH+][B-](F)(F)F>>COOB(F)F.F  95
C=C1SC(F)N1O>>C=C1SC=[N+]1[O-].F  83
C=C(O/C=C\F)C(N)(F)CC>>C=C(O/C=C\F)C(=N)CC.F  44
OC1=CCC(O)(F)C1>>F.O=C1CC=C(O)C1  30
CC1=C(C(N)(F)Cl)OCS1>>CC1=C(C(=N)Cl)OCS1.F  46
NC(F)OC#CF>>F.N=COC#CF  53
CC(=O)N1OCCCC1F>>CC(=O)N1C=CCCO1.F  61
FC([SiH3])C[SiH3]>>F.[SiH3]/C=C/[SiH3]  33
OC1=CCC(O)(F)C1>>F.OC1=CC=C(O)C1  83
N/C=C(/F)NO>>F.NC=C=NO  72
C[C@@H](CO)C[C@@H](F)Cl>>CC(/C=C/Cl)CO.F  68
CC1(C)SC1(C)F>>C=C1SC1(C)C.F  89
CCC(F)OC(=O)OC>>C/C=C/OC(=O)OC.F  82
CC(C)C(F)C(=O)Cl>>CC(C)=CC(=O)Cl.F  28
CC(N)C(=C=CF)CN>>C#C/C(CN)=C(/C)N.F  -5
CBC(F)(C#N)C(C)C>>C/B=C(/C#N)C(C)C.F  68
C=C(F)C(=O)C1(N)CCCO1>>C#CC(=O)C1(N)CCCO1.F  118
FC1=CCC=CC1>>C1=CC=CCC=1.F  241